Calculated reactions, lowest barriers found (electronic energies, gas phase; products apart; ±0.5 kcal/mol)

Reactions of CS(=O)CN=C=O

| product | barrier (kcal/mol) | reaction energy (kcal/mol) | kind |
|---|---|---|---|
| C[S+](O)/C=N/[C-]=O | 50.3 | 29.1 | [1,3] hydrogen shift |
| C[S+](O)/C=N\[C-]=O | 51.5 | 27.5 | [1,3] hydrogen shift |
| [CH2-][S+](O)CN=C=O | 52.3 | 28.4 | [1,3] hydrogen shift |
| [CH2-][S+]1CNC(=O)O1 | 56.2 | 13.5 |  |
| C=NC=O.C=S=O | 59.5 | 36.3 |  |
| [CH2-][S+]1CN=C(O)O1 | 71.8 | 20.0 |  |
| CSC=N.O=C=O | 80.0 | -28.9 | loss of carbon dioxide |